Computed reactions and their energies (electronic energies, gas phase; reactants and products apart; machine-learned potential, ±0.7 kcal/mol)

reactant: CCC(=[S:3])[CH2:4]S.NNC[C:2](Br)=[CH2:1]
product: CC/C([S:3][C:2](Br)(CNN)[CH3:1])=[CH:4]\S
bonds: broken C4–H5; formed C1–H5, C2–S3
reaction energy: -20.8 kcal/mol

reactant: C[CH2:3]C(CS)=[S:4].NNC[C:2](Br)=[CH2:1]
product: C/[CH:3]=C(\CS)[S:4][C:2](Br)(CNN)[CH3:1]
bonds: broken C3–H5; formed C1–H5, C2–S4
reaction energy: -18.3 kcal/mol

reactant: CCC(=S)C[SH:3].NNC[C:2](Br)=[CH2:1]
product: CCC(=S)C[S:3][C:2](Br)(CNN)[CH3:1]
bonds: broken S3–H4; formed C1–H4, C2–S3
reaction energy: -22.2 kcal/mol

reactant: C=C(Br)CN[NH2:1].CC[C:2](CS)=[S:3]
product: C=C(Br)CN[NH:1][C:2](CC)(CS)[SH:3]
bonds: broken N1–H4; formed N1–C2, H4–S3
reaction energy: -14.7 kcal/mol

reactant: CC1=C(C(C)Br)[CH2:1][O:2]1
product: CC(C(C(C)Br)=[CH2:1])=[O:2]
bonds: broken C1–O2
reaction energy: -24.6 kcal/mol

reactant: CC1=C([CH:1](C)[Br:2])[CH2:3][O:4]1
product: CC(/C(=[CH:1]\C)[CH2:3][Br:2])=[O:4]
bonds: broken C1–Br2, C3–O4; formed Br2–C3
reaction energy: -23.0 kcal/mol

reactant: CC(Br)[C:2]1=[C:1](C)[O:4][CH2:3]1
product: CC(Br)[C:2]#[C:1]C.[CH2:3]=[O:4]
bonds: broken C1–O4, C2–C3
reaction energy: +23.9 kcal/mol

reactant: CC(Br)C1=[C:2]([CH3:1])[O:3]C1
product: CC(Br)C(C[OH:3])=[C:2]=[CH2:1]
bonds: broken C1–H4, C2–O3; formed O3–H4
reaction energy: +4.0 kcal/mol